Calculated start, saddle point and product (gas phase, no zero-point energy; ±0.8 kcal/mol)

C=CC12[BH-](CSC1C)[OH+]C2P → C=C/C(=C\P)C(C)SCBO

25
reactant, positions in Å
C -1.81 1.45 -1.43
C -1.12 0.31 -1.33
C -0.02 -0.00 -0.37
C -0.07 -1.40 0.26
O 1.35 -1.80 0.01
P -1.12 -2.69 -0.57
B 1.44 -0.42 -1.01
C 2.57 0.49 -0.35
S 1.94 0.84 1.32
C 0.24 1.09 0.68
C -0.76 1.19 1.82
H -2.55 1.57 -2.20
H -1.65 2.29 -0.77
H -1.33 -0.47 -2.05
H -0.21 -1.40 1.34
H 1.83 -1.51 0.80
H -2.34 -2.16 -0.08
H -1.01 -3.63 0.48
H 1.53 -0.82 -2.13
H 3.55 0.02 -0.26
H 2.71 1.43 -0.89
H 0.27 2.04 0.15
H -0.52 2.03 2.47
H -1.76 1.33 1.43
H -0.76 0.28 2.44

25
transition state, 13.6 kcal/mol above the reactant
C -1.63 1.52 -1.61
C -1.05 0.33 -1.37
C -0.16 0.00 -0.25
C -0.20 -1.32 0.29
O 1.54 -1.93 -0.14
P -1.10 -2.68 -0.54
B 1.42 -0.58 -0.89
C 2.45 0.48 -0.31
S 1.86 0.85 1.37
C 0.16 1.11 0.76
C -0.82 1.23 1.91
H -2.25 1.65 -2.49
H -1.50 2.37 -0.96
H -1.23 -0.47 -2.08
H -0.00 -1.43 1.35
H 2.01 -1.75 0.69
H -2.37 -2.21 -0.12
H -0.97 -3.60 0.52
H 1.33 -0.78 -2.06
H 3.46 0.07 -0.23
H 2.50 1.41 -0.88
H 0.19 2.05 0.21
H -0.56 2.05 2.57
H -1.83 1.41 1.53
H -0.84 0.31 2.51

25
product, -26.9 kcal/mol relative to the reactant
C -1.65 1.81 -1.55
C -1.44 0.53 -1.21
C -0.70 0.04 -0.04
C -0.75 -1.26 0.31
O 2.35 -2.19 -0.18
P -1.64 -2.55 -0.61
B 2.54 -1.16 -1.02
C 2.41 0.34 -0.54
S 1.78 0.53 1.16
C 0.07 1.04 0.80
C -0.62 1.33 2.13
H -2.21 2.04 -2.44
H -1.30 2.64 -0.96
H -1.85 -0.24 -1.85
H -0.18 -1.57 1.18
H 2.08 -1.84 0.69
H -2.93 -2.31 -0.10
H -1.37 -3.60 0.29
H 2.87 -1.41 -2.14
H 3.40 0.81 -0.57
H 1.79 0.93 -1.21
H 0.17 1.97 0.24
H -0.09 2.10 2.68
H -1.64 1.66 1.94
H -0.66 0.43 2.74

Bond lengths, start to saddle to product (Å; atoms in order): C3–B7 1.65, 1.80, 3.60; C4–O5 1.50, 1.90, 3.27